Computed barriers for different R in [R]C#C with methylborane (addition) (electronic energies, gas phase; relative to separate molecules; lowest routes found; ±0.5 kcal/mol)

R = methoxymethyl: BC.C#CCOC → C=C(BC)COC

barrier relative to R = H, reaction energy (kcal/mol)
dimethylphosphino: -2.6, -46.5
isopropyl: -2.0, -48.4
ethyl: -1.6, -48.8
bromo: -0.5, -60.8
cyanomethyl: -0.4, -53.7
methoxymethyl: -0.4, -51.2
H: 0.0, -51.7
4-chlorophenyl: 0.6, -49.5
4-fluorophenyl: 0.8, -49.2
(R = H: -0.1 kcal/mol)